Lowest calculated barriers found (gas phase, no zero-point energy; products in contact; closed-shell steps only; from a machine-learned potential)

S=NC1=NNC2CN12

| product | reaction energy (kcal/mol) | barrier (kcal/mol) |
|---|---|---|
| S=NC1=NCC=[NH+][N-]1 | -2.5 ± 2.1 | 10.2 ± 2.1 |
| C1C2NN3S4=NC34N12 | +13.8 ± 2.1 | 22.0 ± 2.1 |

COC/[O+]=C(/CCCO)OO

| product | reaction energy (kcal/mol) | barrier (kcal/mol) |
|---|---|---|
| C=O.C[OH+]OC(=O)CCCO | +14.7 ± 0.5 | 61.4 ± 0.5 |
| C=O.COO.[O+]#CCCCO | +14.2 ± 0.5 | 64.1 ± 0.5 |